Isomers, calculated energies in kcal/mol (electronic energies, gas phase; best shapes found)

| isomer | energy |
|---|---|
| C[C@@H](C=O)[C@@H](C)CN | 0.0 |
| C/C(=C/O)C(C)CN | 8.2 ± 0.6 |
| C[C@@H]1CN[C@]1(C)CO | 14.5 ± 0.6 |

| isomer | energy |
|---|---|
| CNCN(C)SN=C=O | 0.0 |
| CNCN(C)C(=O)N=S | 14.8 ± 2.1 |
| CNCN(C)C12N=S1O2 | 25.2 ± 2.1 |